Computed reactions, easiest found (gas phase, no zero-point energy; products apart; closed-shell steps only; machine-learned potential, ±0.6 kcal/mol)

Start: C[C@H]([C@H](C)Cl)[C@@H](O)C#N
1. C/C=C(/C)C(O)C#N.Cl; barrier 61.1 kcal/mol   ΔE = 21.1 kcal/mol  (loss of hydrogen chloride)
2. C[C@H](Cl)[C@@H](C)C=O.[C-]#[NH+]; barrier 61.9 kcal/mol   ΔE = 33.3 kcal/mol
3. C=C[C@@H](C)[C@@H](O)C#N.Cl; barrier 62.9 kcal/mol   ΔE = 21.5 kcal/mol  (loss of hydrogen chloride)


Start: CC1(C)[NH2+]/C1=C(/[O-])Br
1. CC1(C)NC1C(=O)Br; barrier 26.9 kcal/mol   ΔE = -34.0 kcal/mol  ([1,2] hydrogen shift)
2. C.CC1=C(C(=O)Br)N1; barrier 80.2 kcal/mol   ΔE = 26.1 kcal/mol  (loss of methane)